Easiest reactions found, calculated (gas phase, no zero-point energy; closed-shell steps only; from a machine-learned potential)

O=[N+]([O-])C1CN1c1ccc(C(F)(F)F)cc1
→ O=NOC/C=N\c1ccc(C(F)(F)F)cc1: barrier 241 ± 5 kJ/mol, energy change -49 ± 5 kJ/mol
→ O=NOC1CN1c1ccc(C(F)(F)F)cc1: barrier 251 ± 5 kJ/mol, energy change 1 ± 5 kJ/mol
→ [O-]/[N+]1=C\CN=C=C/C=C(C(F)(F)F)\C=C/O1: barrier 436 ± 5 kJ/mol, energy change 232 ± 5 kJ/mol

* * *

C=CCN1CC1c1ccco1
→ C=C/C=N/C/C=C1/CC=CO1: barrier 211 ± 3 kJ/mol, energy change -15 ± 3 kJ/mol
→ C=C/C=N/CCc1ccco1: barrier 227 ± 9 kJ/mol, energy change -88 ± 3 kJ/mol
→ C1=CC2CCCN3CC3=C2O1: barrier 290 ± 3 kJ/mol, energy change 29 ± 3 kJ/mol